Loss of formaldehyde, calculated (gas phase, electronic energies; products apart, ions in contact; closed-shell steps only; from a machine-learned potential)

(reaction energy, barrier; eV)
CC(CO)(CO)C(O)Br | C=O.C[C@H](CO)[C@@H](O)Br | 1.01 ± 0.03 | 4.40 ± 0.03
COCC(C)(N)C(C)(O)O | C=O.CC(C)(N)C(C)(O)O | 0.39 ± 0.03 | 4.07 ± 0.09
NC(Cl)C(=C=O)CO | C=O.NC(Cl)C#CO | 2.48 ± 0.02 | 2.54 ± 0.02
CC(CO)(CO)C(O)Br | C=O.C[C@H](CO)[C@H](O)Br | 0.86 ± 0.03 | 4.28 ± 0.03
N/C=C(/CCO)C(=S)Cl | C=C(CN)C(=S)Cl.C=O | 1.51 ± 0.03 | 2.75 ± 0.03
C=C1N=CC1(C)OC | C=C1NC=C1C.C=O | 0.75 ± 0.02 | 2.37 ± 0.03
COCOC(=[OH+])CCC(=O)O | C=O.COC(=[OH+])CCC(=O)O | 0.15 ± 0.02 | 2.76 ± 0.02
CC1(C)SC1(C)CO | C=O.CC1SC1(C)C | 0.87 ± 0.02 | 3.77 ± 0.03
COC(=C=NC=C=N)C=O | C=O.N=C=CNC#CC=O | 1.07 ± 0.03 | 2.56 ± 0.03
CSCO/C=[NH+]\C(C)=O | C=O.CS/C=[NH+]\C(C)=O | 0.21 ± 0.03 | 1.72 ± 0.03
N[C@]1(C=O)[C@H]2OC[C@]21Br | C=O.N/C(C=O)=C/[C]Br | 1.33 ± 0.03 | 2.91 ± 0.09
CCCC#CC=C=NCO | C=O.CCCC#CC=C=N | 0.76 ± 0.03 | 2.39 ± 0.03
C=C(NOC)SC(O)=S | C=O.CC(=N)SC(O)=S | -1.16 ± 0.03 | 1.37 ± 0.03
CCO/N=C(/C=O)CO | C=O.CCO/N=C/C=O | 0.98 ± 0.03 | 3.90 ± 0.03